[R]COC(=O)OC with cyclopentadiene (addition): calculated barriers for 5 substituents R (gas phase, electronic energies; relative to separate molecules; closed-shell steps only; lowest routes found)

R = fluoro: C1=CCC=C1.COC(=O)OCF → O=C(OCF)OCC1C=CCC1

| R | barrier (kJ/mol) | reaction energy (kJ/mol) |
|---|---|---|
| mercapto | 272 ± 4 | -88 ± 4 |
| bromo | 239 ± 4 | -89 ± 4 |
| chloro | 232 ± 4 | -89 ± 4 |
| 2-hydroxyethyl | 244 ± 9 | -90 ± 2 |
| fluoro | 242 ± 4 | -89 ± 4 |